Computed activation energies (electronic energies, gas phase; closed-shell steps only; machine-learned potential)

{
  "reactant": "CC(=O)O[C@H]1CC[C@@H](N)CC1",
  "reactions_kcal_mol": [
    {
      "product": "CC(=O)O.NC1CC=CCC1",
      "barrier": 57.0,
      "error": 0.8,
      "type": "loss of acetic acid"
    },
    {
      "product": "C=C(O)O[C@H]1CC[C@@H](N)CC1",
      "barrier": 80.5,
      "error": 0.8,
      "type": "[1,3] hydrogen shift"
    },
    {
      "product": "CCC(CCC=N)OC(C)=O",
      "barrier": 109.2,
      "error": 0.8
    },
    {
      "product": "CCC(C/C=C/N)OC(C)=O",
      "barrier": 117.7,
      "error": 2.2
    }
  ]
}

* * *

{
  "reactant": "OB(O)[C@H]1CC[C@H](Cl)CC1",
  "reactions_kcal_mol": [
    {
      "product": "Cl.OB(O)C1CC=CCC1",
      "barrier": 55.1,
      "error": 0.7,
      "type": "loss of hydrogen chloride"
    },
    {
      "product": "ClC1CC=CCC1.OBO",
      "barrier": 72.0,
      "error": 0.7
    },
    {
      "product": "CCC(C/C=C\\Cl)B(O)O",
      "barrier": 95.7,
      "error": 2.1
    }
  ]
}

* * *

{
  "reactant": "N#CC1CCCCC1",
  "reactions_kcal_mol": [
    {
      "product": "C=CCCCC=C=N",
      "barrier": 84.8,
      "error": 0.6
    },
    {
      "product": "C1=NC12CCCCC2",
      "barrier": 86.7,
      "error": 2.1
    },
    {
      "product": "N=C=C1CCCCC1",
      "barrier": 92.6,
      "error": 0.6
    },
    {
      "product": "C1CCC2=NC2CC1",
      "barrier": 97.9,
      "error": 2.1
    },
    {
      "product": "[C]1N[C@@H]2CCC[C@H]1C2",
      "barrier": 98.2,
      "error": 0.6
    },
    {
      "product": "[C-]#[N+]CC1CCCC1",
      "barrier": 108.2,
      "error": 0.6
    },
    {
      "product": "N=C1[C@@H]2CCC[C@H]1C2",
      "barrier": 108.6,
      "error": 0.6
    },
    {
      "product": "N=C1[C@H]2CCCC[C@@H]12",
      "barrier": 117.6,
      "error": 0.6
    }
  ]
}

* * *

{
  "reactant": "CC(=O)[C@H]1CC[C@@H](N)CC1",
  "reactions_kcal_mol": [
    {
      "product": "CC(=O)C1CC=CCC1.N",
      "barrier": 75.2,
      "error": 0.7,
      "type": "loss of ammonia"
    },
    {
      "product": "CC(=O)NC1CCCCC1",
      "barrier": 100.0,
      "error": 0.8
    },
    {
      "product": "CCC(CCC=N)C(C)=O",
      "barrier": 106.6,
      "error": 0.7
    },
    {
      "product": "CCC(C/C=C/N)C(C)=O",
      "barrier": 115.5,
      "error": 2.1
    }
  ]
}

* * *

{
  "reactant": "C#C[C@H]1CC[C@@H]([N+](=O)[O-])CC1",
  "reactions_kcal_mol": [
    {
      "product": "C#CC1CC=CCC1.O=NO",
      "barrier": 50.3,
      "error": 0.8
    },
    {
      "product": "C#C[C@H]1CC[C@@H](ON=O)CC1",
      "barrier": 61.0,
      "error": 0.8,
      "type": "[1,2] shift of a group"
    },
    {
      "product": "C#CC1CC/C=[N+](/[O-])OCC1",
      "barrier": 102.8,
      "error": 0.8,
      "type": "[1,3] shift of a group"
    }
  ]
}

* * *

{
  "reactant": "CS(=O)(=O)[C@H]1CC[C@@H](S)CC1",
  "reactions_kcal_mol": [
    {
      "product": "CCC(CCC=S)S(C)(=O)=O",
      "barrier": 85.3,
      "error": 0.8
    },
    {
      "product": "CS(=O)C1CCC(SO)CC1",
      "barrier": 87.6,
      "error": 2.1
    }
  ]
}